Calculated reactions, lowest barriers found (electronic energies, gas phase; products apart)

CC(C)[BH-]1CC(C)(N)C[OH+]1
  CC1(N)CBOC1.CCC   barrier 156 ± 3 kJ/mol; reaction energy -74 ± 3 kJ/mol
  C=C(C)CO.CC(C)BN   barrier 354 ± 3 kJ/mol; reaction energy -9 ± 3 kJ/mol
  C.CC(C)[BH-]1CC(=N)C[OH+]1   barrier 379 ± 9 kJ/mol; reaction energy 77 ± 3 kJ/mol


COP(=O)(OC)OCCNC(C)=O
  COP1(O)(OC)OCCN1C(C)=O   barrier 222 ± 4 kJ/mol; reaction energy 107 ± 4 kJ/mol
  C=COP(=O)(OC)OC.CC(=N)O   barrier 292 ± 4 kJ/mol; reaction energy 141 ± 4 kJ/mol
  C.COP(=O)(OC)OCCN=C=O   barrier 373 ± 4 kJ/mol; reaction energy 78 ± 4 kJ/mol


N=C(F)C(S)CO
  F.N=C1OCC1S   barrier 221 ± 2 kJ/mol; reaction energy 77 ± 2 kJ/mol
  F.N=C=C(S)CO   barrier 255 ± 2 kJ/mol; reaction energy 124 ± 2 kJ/mol
  C=C(S)C(=N)F.O   barrier 260 ± 2 kJ/mol; reaction energy 39 ± 2 kJ/mol
  N[C@@]1(F)OC[C@H]1S   barrier 277 ± 2 kJ/mol; reaction energy 24 ± 2 kJ/mol
  CO.N=C(F)C=S   barrier 317 ± 2 kJ/mol; reaction energy 121 ± 2 kJ/mol
  N=C(S)C(F)CO   barrier 339 ± 2 kJ/mol; reaction energy 24 ± 2 kJ/mol
  N=C(F)CC(O)S   barrier 390 ± 2 kJ/mol; reaction energy -18 ± 2 kJ/mol


C=C=C(Cl)C(S)OC
  C=C=C(Cl)C=S.CO   barrier 169 ± 2 kJ/mol; reaction energy 52 ± 2 kJ/mol
  CC#CCl.COC=S   barrier 186 ± 2 kJ/mol; reaction energy 50 ± 2 kJ/mol
  C=C/C(Cl)=C/S.C=O   barrier 187 ± 2 kJ/mol; reaction energy -41 ± 2 kJ/mol
  C#C/C(Cl)=C\OC.S   barrier 265 ± 3 kJ/mol; reaction energy 81 ± 2 kJ/mol
  C=C1[C@@H](OC)[C@@]1(S)Cl   barrier 272 ± 9 kJ/mol; reaction energy 34 ± 2 kJ/mol
  COC1SC(C)=C1Cl   barrier 284 ± 3 kJ/mol; reaction energy -77 ± 2 kJ/mol


CC1=C(C#N)OC12CC2
  CC(C(=O)C#N)=C1CC1   barrier 138 ± 3 kJ/mol; reaction energy -75 ± 3 kJ/mol
  C=C1C(=C=N)OC12CC2   barrier 291 ± 3 kJ/mol; reaction energy 124 ± 3 kJ/mol
  CC#CC#N.O=C1CC1   barrier 351 ± 3 kJ/mol; reaction energy 96 ± 3 kJ/mol


CC(C)(C)C(C#[O+])C1CCC1
  CC(C)(C)C(=O)C1[CH+]CCC1   barrier 180 ± 2 kJ/mol; reaction energy 42 ± 2 kJ/mol
  CC1(C)CC(C2CCC2)C=[O+]1   barrier 235 ± 2 kJ/mol; reaction energy -28 ± 2 kJ/mol